Computed reactant, transition state and product (gas phase, no zero-point energy; ±3 kJ/mol)

CNC/C(C)=C(/C)N=O → C/C(=N/O)C1(C)CN1C

Start (Å)
C 1.640 -2.697 -0.188
N 1.119 -1.375 -0.503
C 0.079 -0.975 0.435
C -0.527 0.334 0.009
C -1.639 0.202 -0.984
C -0.152 1.542 0.480
C -0.824 2.847 0.162
N 0.862 1.696 1.483
O 1.803 0.923 1.405
H 0.853 -3.436 -0.336
H 2.457 -2.935 -0.863
H 2.000 -2.789 0.845
H 1.867 -0.696 -0.420
H -0.706 -1.735 0.390
H 0.438 -0.932 1.470
H -1.319 -0.488 -1.766
H -1.917 1.146 -1.442
H -2.522 -0.232 -0.510
H -0.539 3.203 -0.828
H -0.510 3.592 0.889
H -1.908 2.769 0.193

Saddle point (Å), 102 kJ/mol above the start
C 1.291 -2.119 -0.848
N 1.088 -1.027 0.075
C 0.069 -1.049 1.116
C -0.353 0.090 0.281
C -1.432 -0.184 -0.720
C 0.019 1.449 0.530
C -0.795 2.569 -0.057
N 1.100 1.827 1.216
O 1.969 0.917 1.506
H 0.354 -2.394 -1.330
H 1.995 -1.810 -1.616
H 1.684 -2.997 -0.332
H 1.845 -0.410 0.417
H -0.579 -1.917 1.055
H 0.454 -0.856 2.107
H -1.475 -1.238 -0.985
H -1.313 0.411 -1.622
H -2.392 0.080 -0.269
H -0.667 2.654 -1.139
H -0.444 3.496 0.390
H -1.863 2.472 0.142

Product (Å), -24 kJ/mol from the start
C 1.095 -2.128 -0.660
N 0.891 -1.039 0.284
C -0.329 -1.054 1.077
C -0.139 -0.021 0.013
C -0.975 -0.105 -1.242
C 0.186 1.375 0.457
C -0.961 2.345 0.496
N 1.313 1.860 0.843
O 2.428 1.046 0.843
H 0.168 -2.579 -1.014
H 1.662 -1.763 -1.515
H 1.680 -2.897 -0.160
H 2.112 0.130 0.681
H -1.034 -1.848 0.863
H -0.219 -0.785 2.118
H -1.235 -1.130 -1.488
H -0.441 0.332 -2.086
H -1.904 0.445 -1.110
H -1.323 2.574 -0.507
H -0.626 3.265 0.964
H -1.797 1.936 1.064

Changing bonds at start, saddle and product (Å; atoms numbered as listed): N2–H13 1.01, 1.03, 1.74; N2–C4 2.43, 1.83, 1.47; O9–H13 2.44, 1.72, 0.98